Calculated reactions, lowest barriers found (gas phase, electronic energies; relative to separate molecules)

Reactant: C/C=C(/O)S.CC/C=C/CN1NO1
Product: CC[C@@H](CCN1NO1)[C@H](C)C(O)=S
Barrier: 108 ± 4 kJ/mol
Reaction energy: -159 ± 4 kJ/mol

Reactant: CC1=C(C)C1C#CN=S
Product: CC(=S)C1(C)C=C1C#N
Barrier: 136 ± 9 kJ/mol
Reaction energy: -226 ± 9 kJ/mol

Reactant: CC1=C(C)C1C#CN=S
Product: CC1=C(C)C1C(=S)C#N
Barrier: 212 ± 9 kJ/mol
Reaction energy: -252 ± 9 kJ/mol

Reactant: C=c1o[nH]c(=O)c1=C=O
Product: O=C1CC2=C1C(=O)NO2
Barrier: 141 ± 3 kJ/mol
Reaction energy: 55 ± 3 kJ/mol

Reactant: C=c1o[nH]c(=O)c1=C=O
Product: C=c1onc(O)c1=C=O
Barrier: 228 ± 3 kJ/mol
Reaction energy: 18 ± 3 kJ/mol

Reactant: C=c1o[nH]c(=O)c1=C=O
Product: C=C(C=C=O)ON=C=O
Barrier: 338 ± 3 kJ/mol
Reaction energy: 90 ± 3 kJ/mol

Reactant: CCC(=N)CBr.S=C1CSC1S
Product: CC[C@@H](CBr)NSC1=CS[C@H]1S
Barrier: 138 ± 4 kJ/mol
Reaction energy: -14 ± 4 kJ/mol

Reactant: CCC(=N)CBr.S=C1CSC1S
Product: CCC(CBr)NSC1=C(S)SC1
Barrier: 147 ± 4 kJ/mol
Reaction energy: -34 ± 4 kJ/mol